Lowest calculated barriers found (gas phase, electronic energies; reactants and products apart; machine-learned potential, ±3 kJ/mol)

# C#CC(O)OC.C=C=C(Br)OC
→ COC(O)=C=CC/C=C(\Br)OC: activation energy 120 kJ/mol; ΔE = -182 kJ/mol  (addition)
# C#C[C@](N=C)(SC)[C@@H](C)O
→ C#N.C=C=C(SC)C(C)O: activation energy 179 kJ/mol; ΔE = -2 kJ/mol  (loss of hydrogen cyanide)
→ C=C=C(N=C)SC.CC=O: activation energy 191 kJ/mol; ΔE = 56 kJ/mol  (loss of acetaldehyde)
→ C#C/C(=N/C)SC.CC=O: activation energy 220 kJ/mol; ΔE = 41 kJ/mol  (loss of acetaldehyde)
→ C#C/C(=N/C)C(C)O.C=S: activation energy 221 kJ/mol; ΔE = 120 kJ/mol
→ C#C[C@@]1(SC)NCO[C@@H]1C: activation energy 249 kJ/mol; ΔE = -29 kJ/mol
→ CSC1=C(C(C)O)N=CC1: activation energy 286 kJ/mol; ΔE = -175 kJ/mol
# C#C[C@H](C(=O)O)[C@H](F)CO
→ C=C=CC(F)CO.O=C=O: activation energy 173 kJ/mol; ΔE = -38 kJ/mol  (loss of carbon dioxide)
→ C#C/C(=C/CO)C(=O)O.F: activation energy 239 kJ/mol; ΔE = 50 kJ/mol  (loss of hydrogen fluoride)
→ C#CC(/C=C\O)C(=O)O.F: activation energy 274 kJ/mol; ΔE = 38 kJ/mol  (loss of hydrogen fluoride)
→ C#CC(=C(O)O)C(F)CO: activation energy 275 kJ/mol; ΔE = 62 kJ/mol  ([1,3] hydrogen shift)
→ C#CC(C(=C)F)C(=O)O.O: activation energy 327 kJ/mol; ΔE = 53 kJ/mol  (loss of water)
→ O=C(O)[C@H]1C=COC[C@H]1F: activation energy 331 kJ/mol; ΔE = -126 kJ/mol